Calculated reactions, lowest barriers found (gas phase, no zero-point energy; reactants and products apart)

reaction, barrier, reaction energy (kcal/mol)
CC1CC(/C=C/O)=C1CO>>C=C(/C=C/O)/C(=C/C)CO  36.5 ± 0.4  -3.2 ± 0.4
CC1CC(/C=C/O)=C1CO>>CC1CC(=C/CO)/C1=C\O  44.0 ± 0.4  -1.5 ± 0.4
CC1CC(/C=C/O)=C1CO>>C=C1/C(=C\C(O)O)CC1C  60.5 ± 0.5  -3.6 ± 0.4
CC1CC(/C=C/O)=C1CO>>C[C@H]1C/C(=C/CO)[C@]12CO2  61.9 ± 0.4  16.4 ± 0.4
CC1CC(/C=C/O)=C1CO>>C[C@H]1CC2=C1CO[C@H](O)C2  64.5 ± 0.5  -8.2 ± 0.4
CC1CC(/C=C/O)=C1CO>>C[C@H]1C/C(=C/[C]O)[C@@H]1CO  70.6 ± 0.4  37.4 ± 0.4
CC1CC(/C=C/O)=C1CO>>C[C@H]1C[C@@]2(/C=C/O)[C@@H]1[C@H]2O  71.2 ± 0.4  9.5 ± 0.4
CC1CC(/C=C/O)=C1CO>>C[C@H]1C/C(=C/C=O)[C@H]1CO  77.7 ± 2.1  -8.1 ± 0.4
C=CC(=C)F.[O-]C12O[S+]1N2Cl>>C=C(F)C1CC(=O)N(Cl)S1=O  21.9 ± 0.8  -45.4 ± 0.8
C=CC(=C)F.[O-]C12O[S+]1N2Cl>>FC1=CCOC2(C1)OSN2Cl  33.7 ± 0.8  -8.5 ± 0.8
C=CC(=C)F.[O-]C12O[S+]1N2Cl>>C=C(F)C1CC(=O)OSN1Cl  43.1 ± 0.8  -39.0 ± 0.8
NCC1=NCC=CS1>>C=CC=S.N#CCN  39.7 ± 0.6  24.7 ± 0.6
NCC1=NCC=CS1>>NCC1=N[CH-]C=C[SH+]1  50.1 ± 0.6  45.1 ± 0.6
NCC1=NCC=CS1>>NCC1=NC[C@H]2S[C@@H]12  63.3 ± 2.1  2.4 ± 0.6
NCC1=NCC=CS1>>N/C=C1/NCC=CS1  64.2 ± 0.6  10.2 ± 0.6
NCC1=NCC=CS1>>NC[C@]12N=CC[C@H]1S2  70.8 ± 0.6  2.0 ± 0.6
NCC1=NCC=CS1>>C#C.C=NC(=S)CN  75.4 ± 0.6  61.5 ± 0.6
Br[C@]12N[C@H]1NO2.S=C=C1CCO1>>O=C(Br)N[C@@H]1N[C@@]2([C]S1)CCO2  15.8 ± 0.9  -101.0 ± 0.8